Computed reactant, transition state and product (gas phase, no zero-point energy; ±2 kcal/mol)

COC1ONC1=S → CO/C=C(\[S-])[NH+]=O (ring opening)

Start (Å)
C 0.195 1.848 0.733
O -0.460 0.909 -0.116
C -0.123 -0.374 0.170
O 1.190 -0.791 -0.343
N 0.494 -1.648 -1.283
C -0.746 -1.417 -0.744
S -2.202 -2.049 -0.997
H 1.273 1.814 0.581
H -0.182 2.826 0.459
H -0.040 1.643 1.778
H -0.170 -0.602 1.238
H 0.893 -2.574 -1.377

Saddle point (Å), 23.5 kcal/mol above the start
C -0.303 1.855 1.046
O -0.587 0.939 -0.034
C -0.015 -0.203 0.014
O 1.837 -1.121 -0.957
N 0.768 -1.858 -1.161
C -0.402 -1.294 -0.854
S -1.977 -1.744 -1.155
H 0.769 1.894 1.216
H -0.676 2.818 0.721
H -0.831 1.520 1.934
H 0.673 -0.414 0.829
H 0.866 -2.807 -1.501

Product (Å), 16.1 kcal/mol from the start
C -0.405 1.985 0.922
O -0.815 0.880 0.099
C 0.051 -0.081 -0.031
O 1.977 -1.953 -0.485
N 0.773 -2.151 -0.791
C -0.284 -1.236 -0.750
S -1.750 -1.593 -1.454
H 0.538 2.386 0.561
H -1.190 2.726 0.831
H -0.313 1.657 1.954
H 1.029 0.021 0.430
H 0.512 -3.056 -1.189

Changing bonds at start, saddle and product (Å; atoms numbered as listed): C3–O4 1.47, 2.28, 2.72